Easiest reactions found, calculated (gas phase, electronic energies; products apart; closed-shell steps only; machine-learned potential)

reaction, barrier, reaction energy (kJ/mol)
C#CN(CC)COCC >> C=[C-]/[N+](=C/C)COCC  270 ± 3  127 ± 3
C#CN(CC)COCC >> C#CN(CC)CO.C=C  306 ± 3  73 ± 3
C#CN(CC)COCC >> CCC=C=NCOCC  314 ± 9  -71 ± 3
C#CN(CC)COCC >> C#CNCOCC.C=C  339 ± 3  98 ± 3
C#CN(CC)COCC >> C=O.CCC=C=NCC  359 ± 3  -18 ± 3
CC(C1=CO1)C(C)(C)O >> CC(C)=O.CCC1=CO1  351 ± 2  45 ± 2
CC(C1=CO1)C(C)(C)O >> C.CC(=O)C(C)C1=CO1  363 ± 2  37 ± 2